Isomers by computed energy, kcal/mol (gas phase, no zero-point energy; best shapes found; machine-learned potential, ±0.6 kcal/mol)

CC1=N[Si@H](C)O[C@@H]1N  0.0
C=C1N[Si@H](C)O[C@@H]1N  2.0
C[SiH]1NC(CN)=CO1  9.6
C[Si@H]1CC(=N)[C@@H](N)O1  14.8
C/C(C=N)=[NH+]/[SiH](C)[O-]  28.4

---

C/C(N)=C1\BCN(C)C1C  0.0
CC(=[NH2+])C1=C(C)N(C)C[BH2-]1  5.5
C/C(N)=C1\[BH2-]C=[N+](C)C1C  10.9
CC1=C(C(C)N)[BH2-]C=[N+]1C  11.1

---

NC(=S)CC=S  0.0
S[C@H]1C[C@@]12NS2  47.4
[S-]/[NH+]=C1/CC1S  50.1

---

C/C=C(NC(C)=O)/C(C)=N/C  0.0
CC=C=C(C)N(C)OC(C)=N  68.9
C=C(/[C-]=C\C)[NH+](C)OC(C)=N  129.6